Computed barriers and reaction energies (electronic energies, gas phase; reactants and products apart; closed-shell steps only)

reactant: O=C(Br)[CH:1]([OH:2])[F:3].POCCCS
product: O=C(Br)[CH:1]=[O:2].POCCCS.[FH:3]
bonds: broken C1-F3, O2-H4; formed F3-H4
barrier: 30 ± 1 kcal/mol
reaction energy: 14 ± 1 kcal/mol

reactant: CCC(O)[C:1](=[O:2])[NH:3][OH:4]
product: CC[C@H](O)[C@H:1]([OH:2])[N:3]=[O:4]
bonds: broken N3-H5, O4-H6; formed C1-H5, O2-H6
barrier: 61 ± 1 kcal/mol
reaction energy: 26 ± 1 kcal/mol

reactant: CC[CH:1](O)C(NO)=[O:2]
product: CC/[C:1](O)=C(/NO)[OH:2]
bonds: broken C1-H3; formed O2-H3
barrier: 73 ± 1 kcal/mol
reaction energy: 20 ± 1 kcal/mol

reactant: C[CH2:1][CH:2](C(=O)NO)[OH:3]
product: C/[CH:1]=[CH:2]\C(=O)NO.[OH2:3]
bonds: broken C1-H4, C2-O3; formed O3-H4
barrier: 76 ± 1 kcal/mol
reaction energy: 13 ± 1 kcal/mol

reactant: C[CH2:1][CH:2](C(=O)NO)[OH:3]
product: C[CH3:1].O=C(NO)[CH:2]=[O:3]
bonds: broken C1-C2, O3-H4; formed C1-H4
barrier: 90 ± 1 kcal/mol
reaction energy: 19 ± 1 kcal/mol

reactant: N#C[C:1]12C[B-:2]1(C#[O+])ON2
product: N#C[C:1]1=[NH+]O[B-:2](=C=O)C1
bonds: broken C1-B2
barrier: 7 ± 2 kcal/mol
reaction energy: -3 ± 2 kcal/mol

reactant: N#C[C:1]12NO[B-:3]1([C:4]#[O+])[CH2:2]2
product: N#C[C:1]1=[NH+]O[B-:3]1=[CH2:2].[O+]#[C-:4]
bonds: broken C1-C2, B3-C4
barrier: 31 ± 1 kcal/mol
reaction energy: 11 ± 1 kcal/mol

reactant: C1[C@H]2[C@@H]1[CH:4]=[CH:3]2.PC(C#[C:2]Br)=[CH2:1]
product: PC1=C=[C:2](Br)[C@H:3]2[C@H]3C[C@H]3[C@H:4]2[CH2:1]1
bonds: formed C1-C4, C2-C3
barrier: 26 ± 1 kcal/mol
reaction energy: -43 ± 1 kcal/mol

reactant: CC(C1CC1)=[C:2]=CC=[CH2:1]
product: C/C(C1CC1)=[C:2]1/C=C[CH2:1]1
bonds: formed C1-C2
barrier: 39 ± 1 kcal/mol
reaction energy: -2 ± 1 kcal/mol

reactant: C(C=[C:2]=C(C1CC1)[CH3:3])=[CH2:1]
product: C(=C/[C:2]1=C(C2CC2)[CH2:3]1)/[CH3:1]
bonds: broken C3-H4; formed C1-H4, C2-C3
barrier: 63 ± 1 kcal/mol
reaction energy: 16 ± 1 kcal/mol

reactant: C=CC=C=C(C)[CH:1]1[CH2:2][CH2:3]1
product: C=CC=C=C(C)[CH2:1][CH:2]=[CH2:3]
bonds: broken C1-C3, C2-H4; formed C1-H4
barrier: 64 ± 2 kcal/mol
reaction energy: -5 ± 1 kcal/mol

reactant: C=CC=[C:1]=C(C1CC1)[CH3:2]
product: C=C/C=[CH:1]\C(C1CC1)=[CH2:2]
bonds: broken C2-H3; formed C1-H3
barrier: 69 ± 1 kcal/mol
reaction energy: -10 ± 1 kcal/mol

reactant: CC(=C=C[CH:2]=[CH2:1])[CH:3]1C[CH2:4]1
product: CC1=C=C[C@@H:2]2[CH2:1][C@H:3]1C[CH2:4]2
bonds: broken C3-C4; formed C1-C3, C2-C4
barrier: 70 ± 2 kcal/mol
reaction energy: -4 ± 1 kcal/mol

reactant: C=C[CH:1]=C=[C:2](C)[CH:3]1C[CH2:4]1
product: C1[CH:3]=[CH:4]1.C=C[CH2:1]C#[C:2]C
bonds: broken C2-C3, C4-H5; formed C1-H5
barrier: 77 ± 1 kcal/mol
reaction energy: 56 ± 1 kcal/mol

reactant: CCC(C)(N)C(=C=[NH:2])/C=[CH:1]/C
product: CCC(C)(N)/C(C#[N:2])=C/[CH2:1]C
bonds: broken N2-H3; formed C1-H3
barrier: 37 ± 1 kcal/mol
reaction energy: -26 ± 1 kcal/mol

reactant: CC(N)(C[CH3:3])C(/C=[CH:1]/C)=[C:2]=N
product: CC1(N)C[CH2:3][C:2](=N)/C1=C\[CH2:1]C
bonds: broken C3-H4; formed C1-H4, C2-C3
barrier: 71 ± 2 kcal/mol
reaction energy: -26 ± 1 kcal/mol

reactant: C/C=C/C(=C=N)[C:1](C)([NH2:2])[CH2:3]C
product: C/C=C/C(=C=N)[C:1](C)=[NH:2].C[CH3:3]
bonds: broken C1-C3, N2-H4; formed C3-H4
barrier: 98 ± 1 kcal/mol
reaction energy: 11 ± 1 kcal/mol

reactant: C[C@H:1]1C=[C:2](N)[C@@H](O)[S:3]1
product: C/[CH:1]=C/[C@:2]1(N)[C@@H](O)[S:3]1
bonds: broken C1-S3; formed C2-S3
barrier: 39 ± 1 kcal/mol
reaction energy: 18 ± 1 kcal/mol

reactant: C[C@H]1C=C(N)[C@@H:1]([OH:2])[S:3]1
product: CC(/C=C(/N)[CH:1]=[O:2])[SH:3]
bonds: broken C1-S3, O2-H4; formed S3-H4
barrier: 52 ± 1 kcal/mol
reaction energy: 10 ± 1 kcal/mol

reactant: C[C@H]1[CH:1]=[C:2](N)[C@@H:3]([OH:4])[S:5]1
product: C[C@H]1[CH2:1][C@@:2](N)([CH:3]=[O:4])[S:5]1
bonds: broken C3-S5, O4-H6; formed C1-H6, C2-S5
barrier: 53 ± 1 kcal/mol
reaction energy: 9 ± 1 kcal/mol

reactant: CC(=O)C(F)[N:1]1N[CH2:2]1
product: CC(=O)C(F)/[N:1]=[NH+]/[CH2-:2]
bonds: broken N1-C2
barrier: 45 ± 1 kcal/mol
reaction energy: 2 ± 1 kcal/mol

reactant: CC(=O)C(F)[N:1]1N[CH2:2]1
product: CC(=O)C(F)/[N:1]=[NH+]\[CH2-:2]
bonds: broken N1-C2
barrier: 48 ± 1 kcal/mol
reaction energy: 2 ± 1 kcal/mol

reactant: C[C:1](=O)[CH:2](F)[N:3]1C[NH:4]1
product: C[C:1](=O)[NH:4]C/[N:3]=[CH:2]\F
bonds: broken C1-C2, N3-N4; formed C1-N4
barrier: 51 ± 1 kcal/mol
reaction energy: -49 ± 1 kcal/mol

reactant: C[C:1](C(F)N1C[NH:3]1)=[O:2]
product: C[C@:1]1([OH:2])[C@H](F)N2C[N:3]21
bonds: broken N3-H4; formed C1-N3, O2-H4
barrier: 58 ± 1 kcal/mol
reaction energy: 11 ± 1 kcal/mol

reactant: CC(=O)[CH:1](F)[N:2]1C[NH:3]1
product: CC(=O)/[C:1](F)=[N:2]/C[NH2:3]
bonds: broken C1-H4, N2-N3; formed N3-H4
barrier: 60 ± 2 kcal/mol
reaction energy: -38 ± 1 kcal/mol

reactant: CC(=[O:1])[CH:2](F)N1CN1
product: C/C([OH:1])=[C:2](\F)N1CN1
bonds: broken C2-H3; formed O1-H3
barrier: 73 ± 1 kcal/mol
reaction energy: 11 ± 1 kcal/mol